Calculated relative energies of isomers, kcal/mol (electronic energies, gas phase; best shapes found; from a machine-learned potential)

O/N=C1/CCCCO1 < C=CCCC(=O)NO < CC1CC=C(NO)O1 < C=CC/C=C(/O)NO
0.0, 1.8 ± 0.6, 12.9 ± 0.6, 27.0 ± 0.6

---

CNC(C=C=N)OCO < CN1C(N)=CC1OCO < CN1C=CC1(N)OCO < C[NH+]1C([NH-])=CC1OCO
0.0, 2.5 ± 0.6, 4.9 ± 0.6, 22.5 ± 0.6

---

CC(C)=C(Cl)/C(=C\N)CC=O < C=COC(C)(C)/C(Cl)=C\C=N < C=COC(C)(C)C(Cl)=C=CN
0.0, 23.3 ± 0.8, 34.9 ± 0.8

---

CC/C=C/CC(O)CC < CCC/C=C/C(O)CC < CCC[C@@H]1C[C@H](CC)O1 < CCC[C@@H]1[CH-][C@H](CC)[OH+]1
0.0, 1.0 ± 0.4, 7.0 ± 0.4, 89.7 ± 0.4

---

CC1(F)COC1=O < CC1(C(=O)F)CO1 < CC1(CF)OC1=O
0.0, 7.4 ± 0.5, 15.8 ± 0.5

---

C=C[C@@]12CO[C@@H]1SCN2 < C=C/C(COC=S)=N\C < C=N/C(=C\C)COC=S < C=CC(C=S)(CO)N=C < C=C[C@@]1(N=C)CO[C@@H]1S
0.0, 2.9 ± 0.6, 3.3 ± 0.6, 12.3 ± 0.6, 19.9 ± 0.6